Ring closure (ring of 6): 7 computed examples (gas phase, no zero-point energy; ±0.6 kcal/mol)

(barrier, reaction energy; kcal/mol)
C=C=N/C(N)=N\C(C)=O → C=C1N=C(N)N=C(C)O1: 4.3, -21.9
C#C/C(CC)=N\C#CC → CCC1=C=CC(C)=C=N1: 22.0, -4.2
C=C(N)/C(N)=C(/F)C(=C)Cl → NC1=C(N)C(F)=C(Cl)CC1: 24.0, -22.2
CC(F)(/N=C\C#CCl)N1CN1 → CC1(F)[N-]C=C=C(Cl)[N+]12CN2: 28.0, +21.3
C#CSSC(C)(N)N → CC1(N)[NH2+]C=[C-]SS1: 28.6, +17.8
C=C=CCOC(C)N → C=C1[CH-]COC(C)[NH2+]1: 33.1, +26.9
C=C=C(C)/C(CCC)=N\N → CCCC1=N[NH2+]C[C-]=C1C: 37.3, +33.9